Partners for CC#C/C=C\C=O: lowest calculated barriers found (gas phase, electronic energies; relative to separate molecules; from a machine-learned potential)

barrier and reaction energy in kJ/mol
hydrogen chloride → CC(Cl)=C=CCC=O   165 ± 2   -43 ± 2
cyclopentadiene → CC1=C(/C=C\C=O)[C@@H]2C=C[C@H]1C2   85 ± 2   -135 ± 2
methanol → CO/C(C)=C/C=C\C=O   188 ± 2   -145 ± 2
hydrogen sulfide → CC(S)=C=CCC=O   178 ± 2   -60 ± 2
pyridine → CC1=C=C[C@@H](C=O)[C@@H]2C=NC=C[C@H]12   182 ± 4   +78 ± 4
trimethylamine → CC#CCC(C=O)CN(C)C   212 ± 3   -82 ± 3
1,3-butadiene → C=C[C@@H]1CC(C)=C=C[C@H]1C=O   113 ± 2   -46 ± 2
formic acid → CC1=C=C[C@@H](C=O)[C@H](O)O1   185 ± 2   +72 ± 2
pyrrole → CC1=C=C[C@@H](C=O)[C@@H]2NC=C[C@H]12   152 ± 4   +31 ± 4